Calculated reactions (electronic energies, gas phase; relative to separate molecules)

reaction, barrier (kcal/mol)
C=CC1=CCCC1C(N)=O>>C=CC1=CCCC1C(=N)O,46.0 ± 0.7
C=CC1=CCCC1C(N)=O>>C[C@H]1NC(=O)[C@@H]2CCC=C21,69.4 ± 2.1
C=CC1=CCCC1C(N)=O>>N=C1OCCC2=CCCC12,78.6 ± 0.7
C=CC1=CCCC1C(N)=O>>C=C=C1[C@@H]2CC[C@H]1[C@]2(N)O,86.2 ± 0.7
C=CC1=CCCC1C(N)=O>>C=C=C1[C@H]2CC[C@@H]1[C@H](N)O2,101.7 ± 0.7
CC(N=C=N)OCN>>C/C=N/C(=N)N.C=O,40.5 ± 0.6
CC(N=C=N)OCN>>C=COCN.N#CN,41.3 ± 0.6
CC(N=C=N)OCN>>C/C=N\C#N.NCO,42.4 ± 0.6
CC(N=C=N)OCN>>C/C=N/C=N.NC=O,45.0 ± 0.6
CC(N=C=N)OCN>>C=N.CC(O)N=C=N,53.3 ± 0.6
CC(N=C=N)OCN>>C=CN=C=N.NCO,75.9 ± 0.6
CC(N=C=N)OCN>>CC(NC#N)OCN,79.5 ± 0.6
C=C(O)[C@](C)(O)[C@H](C)CS>>C[C@@H]1CS[C@@](C)(O)[C@]1(C)O,50.4 ± 0.7
C=C(O)[C@](C)(O)[C@H](C)CS>>C[C@@H]1CSC[C@H](O)[C@]1(C)O,67.6 ± 2.1
C=C(O)[C@](C)(O)[C@H](C)CS>>C#C[C@](C)(O)[C@H](C)CS.O,84.4 ± 0.7
C/C=C1/NCNC1=O>>C/C=C1/NCN=C1O,50.4 ± 0.6
C/C=C1/NCNC1=O>>C=N/C(=C/C)C(N)=O,56.0 ± 0.6
C/C=C1/NCNC1=O>>C/C=C1/[NH2+]CN=C1[O-],69.8 ± 0.6
C/C=C1/NCNC1=O>>CCc1[nH]c[nH+]c1[O-],73.4 ± 0.6
C/C=C1/NCNC1=O>>C=[NH+]C(=O)/C([NH-])=C\C,82.6 ± 2.1
C/C=C1/NCNC1=O>>C/C=C/NCN=C=O,93.0 ± 0.6
CC1(S)NCOC1=S>>C=NC(C)(S)C(O)=S,32.7 ± 0.6
CC1(S)NCOC1=S>>CC1([S-])[NH2+]COC1=S,35.0 ± 0.6
CC1(S)NCOC1=S>>C[C@]12NCO[C@@]1(S)S2,40.5 ± 0.6
CC1(S)NCOC1=S>>CC1=NCOC1=S.S,40.7 ± 0.6
CC1(S)NCOC1=S>>C/C(=[NH+]/CO)C(=S)[S-],53.9 ± 0.6
NC(O)OCF>>N.O=COCF,39.4 ± 0.4
NC(O)OCF>>N=COCF.O,55.4 ± 0.4
NC(O)OCF>>NC(=O)OCF.[H][H],77.8 ± 0.5
O=C(F)C[N+](=O)[O-].[CH2-][S+](C)C>>C=O.CSC.O=NCC(=O)F,14.6 ± 0.8
C=NOCC=S>>C=CSCN=O,32.8 ± 0.4
C=NOCC=S>>C1=CSCNO1,47.3 ± 0.4
C=NOCC=S>>C=C=S.CN=O,70.1 ± 0.5